Addition, calculated (electronic energies, gas phase; relative to separate molecules; closed-shell steps only; ±0.03 eV)

barrier, reaction energy in eV
FC(=S)C1CC1.O[C@H]1C[C@H]1BS | O[C@H]1C[C@H]1B(S)S[C@H](F)C1CC1 | 0.76 | -1.53
C=NC/N=C\Cl.N#CO/C=C/N | N#COC(C=N)CNC/N=C\Cl | 0.82 | -1.14
N/C(=C\O)CBr.ONC(=S)Cl | [NH2+]=C(CBr)[C@H](O)[C@]([S-])(Cl)NO | 0.85 | 0.00
C#C[C@H]1O[C@@H]1N.CC(F)C#CF | CC(F)=C=C(F)/C=C/[C@H]1O[C@@H]1N | 0.95 | -2.67
N/C(=C\O)CBr.ONC(=S)Cl | N[C@H](CBr)[C@H](O)S/C(Cl)=N\O | 1.08 | -0.54
C=NCC(=S)Cl.CN(C)/C=N/O | C=NC[C@H](Cl)S[C@@H](N=O)N(C)C | 1.14 | 0.06
O=C1C(F)=C1F.S/C=C1/NP1 | OC1(C2(C=S)NP2)C(F)=C1F | 1.15 | -0.88
CNC(Br)CCl.O=C=C=CNO | CN(C(=O)/C=C\NO)C(Br)CCl | 1.41 | -1.99
C=CC(O)SC.ON/C=C/Br | CS[C@H](O)[C@H](C)[C@@H](Br)/C=N\O | 1.53 | -1.74
CN1[C@H]2N[C@]21S.O=C1N=CC1F | CN1[C@H]2N[C@]21S[C@]1(O)N=C[C@H]1F | 1.63 | -0.82
N#CCCF.O=C1CNSC1 | OC1(N=C=CCF)CNSC1 | 1.80 | 0.45
C=CNC#CS.CC(O)CF | C=CN/C=C(\S)OC(C)CF | 1.86 | -1.41
C/C(N)=C/Cl.CS/C(O)=N/N | CSC(=O)N(N)[C@H](Cl)[C@H](C)N | 1.89 | -1.03
CC(C)=C(Cl)Br.CN1CC1P | CN1C[C@H]1PC(C)(C)[C@H](Cl)Br | 2.01 | -1.19
C=C1PC1O.CN(C)C(=O)O | CN(C)C(=O)OC[C@H]1P[C@@H]1O | 2.07 | -1.08
C=C=C(N)OC.NC(O)CCBr | CO/C(N)=C(\C)OC(N)CCBr | 2.08 | -1.46
CC#CC(=N)N.ClCC1C[SiH2]1 | CC(=C=C(N)N)[Si@H]1C[C@@H]1CCl | 2.25 | -0.86
C=C(S)C(O)O.F[C@H]1C[C@@H]1[SiH3] | C[C@@](S)([SiH2][C@H]1C[C@@H]1F)C(O)O | 2.32 | -1.48
CC1=COC(O)=N1.OC1CC2=CON21 | C[C@H]1N=C(O)O[C@@H]1O[C@H]1CC2=CON21 | 2.52 | -0.31
C#CC#CPC.C=CSC(N)N | C=C=C=C(PC)C(=C)SC(N)N | 2.65 | -1.25
C=C1CCCN1.COC(C)CS | CC(CS)OCC[C-]1CCC[NH2+]1 | 3.47 | 1.47
C=C(N)BOC.CSB(C)C | COBC(N)CCSB(C)C | 3.56 | -0.53